Lowest calculated barriers found (electronic energies, gas phase; relative to separate molecules; machine-learned potential, ±0.6 kcal/mol)

Start: C=C1CB1C.CNC#CO
* CB1CC12CC(O)=[C-][NH+]2C, barrier 9.7 kcal/mol, ΔE -22.3 kcal/mol
* C[NH+]=C=C(O)CC1=[B-](C)C1, barrier 10.0 kcal/mol, ΔE -6.2 kcal/mol


Start: C=C1BNCN(C)C1N
* C=C1[BH2-]NC=[N+](C)C1N, barrier 53.9 kcal/mol, ΔE 13.1 kcal/mol
* C=C(BNCNC)C=N, barrier 61.8 kcal/mol, ΔE 12.8 kcal/mol
* CC1=[BH-]NC=[N+](C)C1N, barrier 62.8 kcal/mol, ΔE 10.8 kcal/mol
* C=C1[BH-]=NC[NH+](C)C1N, barrier 65.1 kcal/mol, ΔE 38.1 kcal/mol
* CN1CNB[C@@]2(C)N[C@@H]12, barrier 79.9 kcal/mol, ΔE 15.2 kcal/mol
* B=NCN(C)C(N)C=C, barrier 87.9 kcal/mol, ΔE 33.1 kcal/mol
* C=CBNCN(C)C=N, barrier 102.3 kcal/mol, ΔE 5.6 kcal/mol